Calculated reactions, lowest barriers found (gas phase, no zero-point energy; relative to separate molecules; products apart, ions in contact; machine-learned potential)

# CC(=O)N/C=C(/C)[O-]

| product | barrier (kcal/mol) | reaction energy (kcal/mol) |
|---|---|---|
| C/C(O)=C/N=C(/C)[O-] | 12.2 ± 0.6 | 2.7 ± 0.6 |

* * *

# C=C/C=C(\C)[O-]

| product | barrier (kcal/mol) | reaction energy (kcal/mol) |
|---|---|---|
| C=C([O-])/C=C\C | 39.4 ± 0.3 | 11.2 ± 0.2 |
| CC1([O-])C=CC1 | 43.6 ± 0.3 | 38.1 ± 0.3 |
| C=C[CH-]C(=C)O | 50.5 ± 0.2 | 25.9 ± 0.2 |
| C=C/[C-]=C(\C)O | 60.9 ± 0.2 | 42.0 ± 0.2 |

* * *

# C#COC(C)(F)OCO

| product | barrier (kcal/mol) | reaction energy (kcal/mol) |
|---|---|---|
| C=C=O.C=O.CC(=O)F | 25.2 ± 0.6 | -14.9 ± 0.6 |
| C#COC(C)(O)F.C=O | 52.7 ± 0.6 | 13.3 ± 0.6 |
| C#COC(C)=O.OCF | 52.7 ± 0.6 | 6.2 ± 0.6 |

* * *

# CC1CC1(N)N.CSN=C(F)F

| product | barrier (kcal/mol) | reaction energy (kcal/mol) |
|---|---|---|
| CSNC(F)(F)C(C)CC(=N)N | 29.9 ± 0.9 | -50.2 ± 0.9 |

* * *

# C=C([O-])CF

| product | barrier (kcal/mol) | reaction energy (kcal/mol) |
|---|---|---|
| C=C(O)[CH-]F | 50.1 ± 0.4 | 35.1 ± 0.4 |
| O=C1CC1.[F-] | 50.7 ± 0.3 | 21.5 ± 0.3 |
| C/C([O-])=C/F | 58.7 ± 0.4 | 4.3 ± 0.4 |
| C=C(F)C[O-] | 59.9 ± 0.4 | 21.2 ± 0.4 |
| [CH-]=C(O)CF | 62.1 ± 0.4 | 42.4 ± 0.3 |

* * *

# CC(=O)OC/C([O-])=C\c1ccc(Cl)cc1

| product | barrier (kcal/mol) | reaction energy (kcal/mol) |
|---|---|---|
| CC(=O)O/C=C(/O)[CH-]c1ccc(Cl)cc1 | 46.8 ± 1.1 | 22.9 ± 1.1 |
| CC(=O)OC/C(O)=[C-]\c1ccc(Cl)cc1 | 60.8 ± 1.1 | 35.2 ± 1.1 |
| CC(=O)OC/C(O)=C\c1[c-]cc(Cl)cc1 | 85.5 ± 1.1 | 47.1 ± 1.1 |